Computed reactions and their energies (electronic energies, gas phase; machine-learned potential, ±0.6 kcal/mol)

C[C:1]1([Cl:2])C=[C-][S+]=[C:3]1C>>C[C:1]1=C[C]S[C:3]1(C)[Cl:2]
broken C1–Cl2; formed Cl2–C3
ΔE = -21.0 kcal/mol

C[C:3]1=[S+][C-]=C[C:2]1(Cl)[CH3:1]>>C[C:3]1([CH3:1])S[C]C=[C:2]1Cl
broken C1–C2; formed C1–C3
ΔE = -22.2 kcal/mol

CC1=[S+][C-]=[CH:2][C:1]1(C)Cl>>C/C(SC#[CH:2])=[C:1](/C)Cl
broken C1–C2
ΔE = -22.6 kcal/mol

CPCC(C=[O:1])=C(C)[CH3:2]>>CPC/C(=C/[OH:1])C(C)=[CH2:2]
broken C2–H3; formed O1–H3
ΔE = 11.3 kcal/mol

CC(C)=C(C[PH:1]C)[CH:2]=[O:3]>>CC(C)=C1C[P:1](C)[O:3][CH2:2]1
broken P1–H4; formed P1–O3, C2–H4
ΔE = -13.2 kcal/mol